Computed reactions, easiest found (gas phase, electronic energies; relative to separate molecules; products apart, ions in contact; closed-shell steps only; from a machine-learned potential)

From C=CC(N)(OC)OCN
1. C/C=C(/N)OCN.C=O; barrier 43.0 ± 0.6 kcal/mol   reaction energy 12.2 ± 0.6 kcal/mol  (loss of formaldehyde)
2. C/C=C(\N)OC.NC=O; barrier 45.0 ± 0.6 kcal/mol   reaction energy -10.1 ± 0.6 kcal/mol
3. C=CC(=N)OCN.CO; barrier 45.2 ± 0.6 kcal/mol   reaction energy 5.3 ± 0.6 kcal/mol  (loss of methanol)
4. C=CC(=N)OC.NCO; barrier 49.3 ± 0.6 kcal/mol   reaction energy 4.5 ± 0.6 kcal/mol
5. C=CC(N)(O)OC.C=N; barrier 50.1 ± 0.6 kcal/mol   reaction energy 15.9 ± 0.6 kcal/mol
6. CO[C@@]1(N)O[C@H](N)[C@@H]1C; barrier 91.2 ± 0.7 kcal/mol   reaction energy -11.1 ± 0.6 kcal/mol
From NC1C/C1=C\O.NC1C=N1
1. NC1=C([C@@H](O)[C@H]2N[C@@H]2N)C1; barrier 34.7 ± 0.7 kcal/mol   reaction energy -21.9 ± 0.7 kcal/mol  (addition)
2. N[C@@H]1C=C1[C@@H](O)[C@H]1N[C@@H]1N; barrier 36.3 ± 0.7 kcal/mol   reaction energy -19.3 ± 0.7 kcal/mol  (addition)
From C[C@@H]1N=CN[C@@H](C)O1
1. C/C=N/C=N.CC=O; barrier 37.3 ± 0.6 kcal/mol   reaction energy 26.8 ± 0.6 kcal/mol  (retro-[4+2] cycloaddition)
2. C/C=N/C=N\C(C)O; barrier 62.5 ± 0.6 kcal/mol   reaction energy 14.2 ± 0.6 kcal/mol
3. C/C=N\C=N/C(C)O; barrier 65.7 ± 0.7 kcal/mol   reaction energy 16.6 ± 0.6 kcal/mol
4. C=COC(C)NC=N; barrier 75.1 ± 0.6 kcal/mol   reaction energy 15.8 ± 0.6 kcal/mol
5. C.CC1N=CN=CO1; barrier 79.5 ± 0.6 kcal/mol   reaction energy 14.3 ± 0.6 kcal/mol  (loss of methane)
From N[C@@]12CS[C@@H]1[C@@H]2F
1. C=C(N)C(F)C=S; barrier 31.1 ± 2.1 kcal/mol   reaction energy -14.2 ± 0.5 kcal/mol
From C=C(CC)[C@@]1(C)CC[C@@H]1C
1. C=CCCC(C)C(=C)CC; barrier 66.6 ± 2.1 kcal/mol   reaction energy 0.7 ± 0.4 kcal/mol
2. C=C(CC)C(=C)C(C)CC; barrier 70.0 ± 2.0 kcal/mol   reaction energy -3.1 ± 0.4 kcal/mol
From O=c1onns1
1. N#[N+][S-].O=C=O; barrier 4.5 ± 0.4 kcal/mol   reaction energy -51.9 ± 0.5 kcal/mol  (retro-[3+2] cycloaddition)
2. N#N.O=C1OS1; barrier 31.9 ± 2.1 kcal/mol   reaction energy -28.3 ± 0.4 kcal/mol  (loss of nitrogen)
From C[C@@H]1N[C@H](S)C[C@]1(C)Cl
1. C[C@@H]1[NH2+][C@H]([S-])C[C@]1(C)Cl; barrier 31.1 ± 0.6 kcal/mol   reaction energy 20.6 ± 0.6 kcal/mol  ([1,3] hydrogen shift)
2. CC1=C[C@@H](S)N[C@H]1C.Cl; barrier 48.7 ± 0.6 kcal/mol   reaction energy 17.2 ± 0.6 kcal/mol  (loss of hydrogen chloride)
3. C=C1C[C@@H](S)N[C@H]1C.Cl; barrier 60.5 ± 0.6 kcal/mol   reaction energy 21.4 ± 0.6 kcal/mol  (loss of hydrogen chloride)
4. C[C@H]1[C@@H](Cl)[C@@H](S)N[C@H]1C; barrier 66.5 ± 0.6 kcal/mol   reaction energy 4.6 ± 0.6 kcal/mol
5. CC(NC=S)C(C)(C)Cl; barrier 69.8 ± 0.6 kcal/mol   reaction energy -4.4 ± 0.7 kcal/mol
6. CC1=C[C@@H](S)[NH2+][C@H]1C.[Cl-]; barrier 73.6 ± 0.7 kcal/mol   reaction energy 12.2 ± 0.6 kcal/mol  (loss of chloride)
From C=C1NC(=C=O)S1.C=C=NC1CC1
1. C=C1N/C(=C(/[O-])CC#[N+]C2CC2)S1; barrier 6.0 ± 0.9 kcal/mol   reaction energy -9.4 ± 2.2 kcal/mol  (addition)
From CC1=C(C=S)C1
1. C=C1C/C1=C/S; barrier 31.5 ± 0.4 kcal/mol   reaction energy 1.2 ± 0.4 kcal/mol  ([1,5] hydrogen shift)
2. CC12CC1=CS2; barrier 46.9 ± 0.4 kcal/mol   reaction energy 25.1 ± 0.4 kcal/mol  (ring closure (ring of 4))
3. CC1=CC/1=C\S; barrier 48.1 ± 0.4 kcal/mol   reaction energy 6.2 ± 0.4 kcal/mol  ([1,5] hydrogen shift)
4. C1=C2CC2CS1; barrier 59.8 ± 2.0 kcal/mol   reaction energy -2.2 ± 0.5 kcal/mol
From C[CH+]CO
1. CC1C[OH+]1; barrier 11.3 ± 0.2 kcal/mol   reaction energy -6.7 ± 0.2 kcal/mol  (ring closure (ring of 3))
2. C=CC[OH2+]; barrier 16.8 ± 0.2 kcal/mol   reaction energy -10.7 ± 0.2 kcal/mol  ([1,4] hydrogen shift)
3. C=C.C=[OH+]; barrier 17.5 ± 0.2 kcal/mol   reaction energy 6.0 ± 0.2 kcal/mol  (loss of ethylene)
From CC(C)(N)C(=C=O)CN
1. CC(C)=N.NCC#CO; barrier 44.9 ± 0.6 kcal/mol   reaction energy 47.1 ± 0.6 kcal/mol
2. CC(C)=N.NCC=C=O; barrier 62.3 ± 0.6 kcal/mol   reaction energy 16.5 ± 0.6 kcal/mol
3. CC1(C)NC(=O)C1CN; barrier 62.3 ± 0.6 kcal/mol   reaction energy -18.2 ± 0.6 kcal/mol
4. CC(C)(N)C1CNC1=O; barrier 64.1 ± 0.6 kcal/mol   reaction energy -19.3 ± 0.6 kcal/mol
5. C[C@@]1(N)C[C@]1(C=O)CN; barrier 66.6 ± 2.1 kcal/mol   reaction energy 4.6 ± 0.6 kcal/mol
6. CC(C)(N)C1=C(O)NC1; barrier 67.8 ± 0.7 kcal/mol   reaction energy 10.8 ± 0.6 kcal/mol
7. CC(C)(N)C1(C=O)CN1; barrier 67.9 ± 2.1 kcal/mol   reaction energy 5.8 ± 0.6 kcal/mol
8. C=C(C)C(=C=O)CN.N; barrier 73.2 ± 0.6 kcal/mol   reaction energy 12.4 ± 0.6 kcal/mol  (loss of ammonia)
From CC1(O)C=C1CNO
1. CC(=O)/C=C/CNO; barrier 33.7 ± 0.6 kcal/mol   reaction energy -40.0 ± 0.6 kcal/mol
2. C=C(CNO)C(C)=O; barrier 35.8 ± 0.6 kcal/mol   reaction energy -42.3 ± 0.6 kcal/mol
3. CC1(O)C=C1C=N.O; barrier 58.4 ± 0.6 kcal/mol   reaction energy -25.1 ± 0.6 kcal/mol  (loss of water)
4. CC1=CC/1=C\NO.O; barrier 63.4 ± 0.6 kcal/mol   reaction energy 20.5 ± 0.6 kcal/mol  (loss of water)
5. CC1(O)C=C1NCO; barrier 89.5 ± 0.6 kcal/mol   reaction energy -37.5 ± 0.6 kcal/mol